Calculated reaction energies (gas phase, no zero-point energy; relative to separate molecules; machine-learned potential, ±0.8 kcal/mol)

OCC(O)C[OH:1].OC[C:2]#[C:3]Cl → OCC(O)C[O:1]/[C:3](Cl)=[CH:2]/CO (addition): broken O1–H4; formed O1–C3, H4–C2; ΔE = -38.0 kcal/mol

OCC(O)C[OH:1].OC[C:2]#[C:3]Cl → OCC(O)C[O:1]/[C:3](Cl)=[CH:2]\CO (addition): broken O1–H4; formed O1–C3, H4–C2; ΔE = -41.3 kcal/mol